Substituent effects on [R]COC(C)=O (loss of carbon monoxide), computed (gas phase, no zero-point energy; products apart; closed-shell steps only; lowest routes found; ±0.3 kcal/mol)

R = methoxymethyl: COCCOC(C)=O → COCCOC.[C-]#[O+]

barrier relative to R = H, reaction energy (kcal/mol)
fluoro: -1.5, +25.2
methoxymethyl: -0.3, +29.8
H: 0.0, +29.7
4-chlorophenyl: +0.2, +29.3
methyl: +1.0, +29.4
(R = H: 110.2 kcal/mol)